Computed reactions and their energies (gas phase, no zero-point energy; products apart; ±3 kJ/mol)

CCC(=C=NC)C(N)O
1. CCC(=C=NC)C=O.N; ΔE 14 kJ/mol
2. CCC#CNC.NC=O; ΔE 61 kJ/mol
3. CCC#CNC.N=CO; ΔE 106 kJ/mol
4. CCC=C=NC.NC=O; ΔE 6 kJ/mol
5. CCC=C=NC.N=CO; ΔE 51 kJ/mol

CC(N=O)c1ccc(Cl)cc1
1. C=Cc1ccc(Cl)cc1.N=O; ΔE 114 kJ/mol
2. CC1=NO[C@H]2C=C(Cl)C=C[C@@H]12; ΔE 17 kJ/mol
3. C/C(=N\O)c1ccc(Cl)cc1; ΔE -82 kJ/mol